Isomers, calculated energies in kcal/mol (electronic energies, gas phase; best shapes found; from a machine-learned potential)

C=C[C@@H]1C[C@H](B(O)O)CCOC1=O  0.0
C=CC(C/C(=C/C)C(=O)O)B(O)O  1.0 ± 0.9
C=C[C@H](C[C@@H](C=C)C(=O)O)B(O)O  1.6 ± 0.9

C#C[C@H]1CO[C@@H](C=[N+]=[N-])C1  0.0
C#C[C@H]1CO[C@H]2C=NN[C@H]12  4.6 ± 0.7
C1=NN2C=C2[C@H]2CO[C@@H]1C2  24.6 ± 0.7

CC(Br)CCC(=O)O  0.0
O=C(O)CCCCBr  3.0 ± 0.6
OC1(O)CCCC1Br  12.1 ± 0.6
OC(O)=CCCCBr  29.2 ± 0.6
OC1(O)CCC1CBr  30.8 ± 0.6

CN[SiH](C)CN  0.0
CNCN[SiH2]C  7.9 ± 0.4
C[SiH2]N(C)CN  8.5 ± 0.4

CO[C@H]1CC[C@@](N)(CBr)C1  0.0
COC(C)CCC(=N)CBr  11.7 ± 0.7
CCC(CC(=N)CBr)OC  11.9 ± 0.7

C#C[C@@]1(C)[C@@H](C)O[C@H]1F  0.0
C=C=C(C)C(F)OC=C  1.1 ± 0.6
C[C@H]1OC=C2[C@@H](F)[C@@]21C  18.9 ± 0.6